Easiest reactions found, calculated (gas phase, electronic energies; ±2 kJ/mol)

From C=CCOC/C=C\Cl
* ClC1CC=COCC1, barrier 213 kJ/mol   ΔE -107 kJ/mol